Calculated reaction energies (gas phase, electronic energies; reactants and products apart; from a machine-learned potential, ±3 kJ/mol)

Start: C=C(O)NCN.CO/C(Br)=C\O
  C=NC(=C)O.COC(Br)C=O.N   ΔE 33 kJ/mol

---

Start: B[C@]1(CF)C[C@@H]2C[C@@]21CO
  BF.C=C1C[C@@H]2C[C@]12CO   ΔE -89 kJ/mol

---

Start: C/C=C(\C=O)NC(O)S
  CC/C(C=O)=[NH+]\C(O)[S-]   ΔE 69 kJ/mol
  C/C=C(\C=O)NC=O.S   ΔE -23 kJ/mol
  C/C=C(\C=O)[NH2+]C(O)[S-]   ΔE 77 kJ/mol
  CCC(=N)C=O.O=CS   ΔE 27 kJ/mol
  C/C=C(C=O)/N=C\O.S   ΔE 35 kJ/mol
  C=C/C(=C\O)NC(O)S   ΔE 52 kJ/mol
  C/C=C(/N)C=O.O=CS   ΔE 25 kJ/mol